Isomers, calculated energies in kcal/mol (electronic energies, gas phase; best shapes found; machine-learned potential)

| isomer | energy |
|---|---|
| COC1SC(C)=CC1=O | 0.0 |
| COCC(=C=O)C(C)=S | 16.6 ± 0.6 |
| COCSC(C)=C=C=O | 35.8 ± 0.6 |

| isomer | energy |
|---|---|
| C/C=C1/CC(=O)C(N)=CN1 | 0.0 |
| C/C=C1/CC(O)=C(N)C=N1 | 10.9 ± 0.7 |
| C/C=C1/C=C([O-])C(N)C=[NH+]1 | 37.6 ± 0.7 |
| C=CC1=[NH+]CC(N)=C([O-])C1 | 41.8 ± 2.1 |